Isomers, calculated energies in kJ/mol (gas phase, no zero-point energy; best shapes found; ±2 kJ/mol)

C=C1C(P)=CC=CN1C < Cc1c(=P)cc[cH-][n+]1C < Cc1c(P)cc[c-][n+]1C < CN1[C]C=C[C@H]2P[C@]21C < CC1=C(P)CC#CN1C
0, 32, 108, 182, 304

CCC(=S)/C=C(/C)O < CCC(=S)CC(C)=O < CC/C(S)=C\C(C)=O < CC1=C[C@H](S)[C@H](C)O1 < C/C=C(S)\C=C(\C)O < CC(=O)[C@H]1[C@H](C)[C@@H]1S < C=C(S)/C=C(/C)OC ≈ CCC(S)=C=C(C)O
0, 21, 25, 29, 54, 55, 132, 132

C=CSC(=O)F < O=CCC(F)=S < C=COC(F)=S < F[C@]12O[C@H]1CS2
0, 49, 76, 169

CC#C/C(Br)=N/O < CC(Br)=C=C=NO < C=C=C=C(Br)NO
0, 56, 100

NC(=S)c1sncc1O < N/N=C/C(O)=C1\SC1=S < N/N=C\C(O)=C1/SC1=S < NN1C=C(O)C(=C=S)S1 < NN1C=C(O)C([S-])=C=[S+]1
0, 297, 311, 332, 364

CC1=COCC(CN)C1 < C=C(C)CC(C=O)CN < C=C(C)CO/C=C/CN < C=C(C)CO/C=[C-]/C[NH3+]
0, 23, 94, 393